Calculated barriers (electronic energies, gas phase; closed-shell steps only; machine-learned potential)

Reactions of CO[C@@H]1CO[C@@H](C)CO1

| product | barrier (kJ/mol) |
|---|---|
| C=CCOC(CO)OC | 303 ± 2 |
| CO/C=C/OC(C)CO | 325 ± 2 |
| CO/C=C\OC(C)CO | 335 ± 2 |
| C/C=C/OC(CO)OC | 354 ± 2 |

Reactions of CS[C@@H]1COC[C@@]1(CO)NO

| product | barrier (kJ/mol) |
|---|---|
| CS[C@H](C=O)[C@](C)(CO)NO | 393 ± 9 |

Reactions of C[C@@H]1CO[SiH2][C@@]1(Cl)C=O

| product | barrier (kJ/mol) |
|---|---|
| CC1CO[SiH2]OC=C1Cl | 99 ± 3 |
| C/C=C\O[SiH2]/C(Cl)=C\O | 267 ± 3 |
| CC1CO[SiH2]C1=C=O.Cl | 283 ± 3 |
| CC(CO[SiH3])C(Cl)=C=O | 291 ± 3 |
| C=CCO[SiH2]/C(Cl)=C\O | 294 ± 3 |
| C=O.CC1CO[SiH]=C1Cl | 295 ± 3 |
| C=O.CC1=C(Cl)[SiH2]OC1 | 305 ± 3 |
| C=C(C)C(Cl)(C=O)[SiH2]O | 334 ± 3 |

Reactions of N[C@@H](O)[C@]1(CS)C[C@@H]1F

| product | barrier (kJ/mol) |
|---|---|
| N.O=C[C@]1(CS)C[C@@H]1F | 176 ± 3 |
| N=C[C@]1(CS)C[C@@H]1F.O | 231 ± 3 |
| F[C@H]1C[C@@H]1CS.NC=O | 291 ± 3 |
| C=S.N[C@@H](O)[C@@H]1C[C@@H]1F | 344 ± 3 |